Computed reactions, easiest found (gas phase, no zero-point energy; reactants and products apart; closed-shell steps only)

reaction, reaction energy, barrier (kcal/mol)
C/C(F)=C(\O)Cl.OCS>>C=O.CC(F)C(=O)Cl.S  -2.8 ± 0.6  32.4 ± 0.6
C/C(F)=C(\O)Cl.OCS>>CC(F)C(=O)Cl.OCS  -19.2 ± 0.6  38.0 ± 0.7
C/C(F)=C(\O)Cl.OCS>>C[C@@](F)(OCS)[C@@H](O)Cl  -26.9 ± 0.6  53.0 ± 0.6
C/N=C/C(N)(CO)OC>>C=O.CN/C=C(\N)OC  +23.7 ± 0.6  36.7 ± 0.6
C/N=C/C(N)(CO)OC>>C/N=C/C(=N)CO.CO  +12.8 ± 0.6  49.2 ± 0.6
C/N=C/C(N)(CO)OC>>C=N/C=C(/N)CO.CO  +16.3 ± 0.6  72.8 ± 0.6
C[BH2-]C(Br)C=[N+](C)C>>CBCC(Br)N(C)C  -29.1 ± 0.6  13.3 ± 0.6
C[BH2-]C(Br)C=[N+](C)C>>C.C[N+]1=CC(C)(Br)[BH2-]1  -13.0 ± 0.6  83.3 ± 0.6
CC/C(=C\Cl)C(C)(C)NC>>C=C(C)/C(=C/Cl)CC.CN  +15.5 ± 0.7  70.4 ± 0.7
CC/C(=C\Cl)C(C)(C)NC>>CCC1(CCl)N(C)C1(C)C  +8.8 ± 0.7  72.7 ± 0.7
C=C=C1NC1=O.NC(=S)C(N)N>>C#C[C@@]1(S[C@H](N)C(N)N)NC1=O  -6.2 ± 0.8  33.0 ± 0.8
C#CC(=O)/C(N)=C(/C)S>>C#C/C(O)=C(\N)C(C)=S  -2.5 ± 0.6  3.9 ± 0.6
C#CC(=O)/C(N)=C(/C)S>>C#CC(=O)C(N)C(C)=S  +3.4 ± 0.6  48.3 ± 0.6
C#CC(=O)/C(N)=C(/C)S>>CC1=C(N)C(O)=C=CS1  -7.7 ± 0.6  57.6 ± 0.6
C#CC(=O)/C(N)=C(/C)S>>C=C=C(O)C(=[NH2+])C(=C)[S-]  +13.5 ± 0.6  58.4 ± 0.7
C#CC(=O)/C(N)=C(/C)S>>C=C=C(O)C1(N)SC1=C  +13.5 ± 0.6  58.5 ± 0.7
C#CC(=O)/C(N)=C(/C)S>>C=C=C([O-])C(=N)C(C)=[SH+]  +42.9 ± 2.1  59.1 ± 2.1